Isomers by computed energy, kcal/mol (electronic energies, gas phase; best shapes found; ±0.7 kcal/mol)

| isomer | energy |
|---|---|
| CC(=O)C(=[NH2+])O[B-](F)(F)F | 0.0 |
| [NH2+]=C(O[B-](F)(F)F)C1CO1 | 25.3 |
| N=C(OB(F)F)C(O)CF | 42.0 |
| N[C@](F)(OB(F)F)[C@H]1CO1 | 53.5 |